Loss of ammonia, calculated barrier and reaction energy (electronic energies, gas phase; products apart; closed-shell steps only; from a machine-learned potential, ±2 kJ/mol)

(barrier, reaction energy; kJ/mol)
- C[C@]1([C@@](C)(N)O)OC[C@@]1(C)O → CC(=O)[C@@]1(C)OC[C@@]1(C)O.N: 169, +54
- CC(C)(F)C(N)N → CC(C)(F)C=N.N: 232, +64
- C=CC(N)(N)CC[SiH3] → C=CC(=N)CC[SiH3].N: 235, +36
- NC1(N)C=CC1 → N.N=C1C=CC1: 245, +47
- CC(C)NCN → C=NC(C)C.N: 246, +47
- CC[SiH](C)CON → CC[SiH](C)C=O.N: 277, -114
- CCCC1CN(N)CN1C → CCCC1C=NCN1C.N: 282, -56
- C[C@H]1[C@H](CN)C[C@H]1C=O → C=C1C[C@@H](C=O)[C@H]1C.N: 305, +63
- C[SiH2]C#CC(C)(C)N → C=C(C)C#C[SiH2]C.N: 307, +61
- C[C@H]1CN=C(F)[C@]1(C)N → CC1=C(C)C(F)=NC1.N: 310, +34
- C=C=C(F)N(N)CC → C=C=C(F)/N=C\C.N: 324, -38
- CC[C@](N)(F)[C@H](C)S → C/C=C(/F)C(C)S.N: 352, +111